Calculated reaction energies (gas phase, no zero-point energy; products apart; closed-shell steps only; ±2 kJ/mol)

reactant: C[N:3](C(O[SiH3])=[O:4])[NH:2][CH3:1]
product: C/[N:3]=C(\O[SiH3])[OH:4].[CH2:1]=[NH:2]
bonds: broken C1-H5, N2-N3; formed O4-H5
reaction energy: 91 kJ/mol

reactant: C[N:3](C(O[SiH3])=[O:4])[NH:2][CH3:1]
product: C/[N:3]=C(/O[SiH3])[OH:4].[CH2:1]=[NH:2]
bonds: broken C1-H5, N2-N3; formed O4-H5
reaction energy: 72 kJ/mol

reactant: CN([NH:1]C)[C:2](O[SiH3])=[O:3]
product: CN1[N:1](C)[C:2]1(O[SiH3])[OH:3]
bonds: broken N1-H4; formed N1-C2, O3-H4
reaction energy: 150 kJ/mol

reactant: CN([NH:1]C)[C:2](=O)[O:3][SiH3]
product: CN1[N:1](C)[C:2]1=O.[SiH3][OH:3]
bonds: broken N1-H4, C2-O3; formed N1-C2, O3-H4
reaction energy: 199 kJ/mol

reactant: C[N:3](C(=O)O[SiH3])[NH:2][CH3:1]
product: C[NH:3]C(=O)O[SiH3].[CH2:1]=[NH:2]
bonds: broken C1-H4, N2-N3; formed N3-H4
reaction energy: -17 kJ/mol

reactant: CNN(C)[C:1](=[O:2])[O:3][SiH3:4]
product: CNN(C)[C:1][O:2][SiH2:4][OH:3]
bonds: broken C1-O3, Si4-H5; formed O2-Si4, O3-H5
reaction energy: 37 kJ/mol